Easiest reactions found, calculated (electronic energies, gas phase; relative to separate molecules; from a machine-learned potential, ±0.8 kcal/mol)

Start: C=C=C=CSS.FC1N=C1CBr

| product | barrier (kcal/mol) | reaction energy (kcal/mol) |
|---|---|---|
| F[C@@H]1N2[C@@H](SS)C#CC[C@]12CBr | 21.9 | -12.3 |
| C=C=C[C@@H](SS)N1/C(=C/Br)[C@@H]1F | 36.6 | -17.6 |
| C=C=CC(SS)N1C(F)=C1CBr | 48.0 | 14.2 |